Isomers, calculated energies in kcal/mol (gas phase, electronic energies; best shapes found; ±0.6 kcal/mol)

C=CC(C)C(=O)NCC  0
CCOC1=NCCC1C  2
C=CC(C)C(=N)OCC  16

N#CCc1cc(C(F)(F)F)[nH]n1  0
N#CCc1cc(C(F)(F)F)n[nH]1  0
N#CCC1C=C(C(F)(F)F)N=N1  30
N=C1CC2=CC(C(F)(F)F)=NN12  34
FC(F)(F)c1cc(C2C=N2)[nH]n1  41
N#C[CH-]C1=CC(C(F)(F)F)=N[NH2+]1  48

CS/C(=C\C=O)C(=S)Cl  0
CS/C(=C/C=O)C(=S)Cl  0
CSC1(C(=S)Cl)C=CO1  26

C#Cc1ccn[nH]1  0
C#Cc1cc[nH]n1  1
C#CC1=CCN=N1  28
C#C[n+]1[c-]cc[nH]1  65